Calculated relative energies of isomers, kcal/mol (gas phase, no zero-point energy; best shapes found)

CC1=CCC(C)N=C1C=O  0.0
C[C@H]1C=CN=C(C=O)[C@@H]1C  0.2 ± 0.7
CC1=C(C=O)N=CCC1C  0.2 ± 0.7
C[C@H]1C(C=O)=NC=C[C@H]1C  1.3 ± 0.7
C[C@H]1CC=N[C@]2(C=O)C[C@H]12  8.5 ± 0.7
C[C@H]1C(C=O)=N[C@@H]2C[C@@]21C  9.8 ± 0.7
C[C@]12C[C@H]1CCN=C2C=O  10.2 ± 0.7

---

C[C@H]1CC/C(=C\O)[C@@H]1CCl  0.0
C/C=C(\C=O)C(CC)CCl  9.8 ± 0.7
C=C/C(=C\O)C(CC)CCl  16.4 ± 0.7

---

CC/C(C)=N/N=C/C(C)=S  0.0
CC/C(C)=N/N=C1/SC1C  10.6 ± 0.7
CC/C(C)=N/N=C=C(C)S  19.4 ± 0.7
C=C(CC)/N=N\C=C(/C)S  22.7 ± 0.7
CC/C(C)=N/[NH+]=C=C(C)[S-]  34.1 ± 0.7
CCC(C)N1N=C1C(C)=S  36.1 ± 0.7
CC/C(C)=[NH+]/N=C=C(C)[S-]  43.0 ± 0.7

---

CC(=O)NC(C)CCO  0.0
CC(=O)[C@H](O)C[C@H](C)N  10.7 ± 0.6
C[C@H](N)CC(=O)[C@H](C)O  12.3 ± 0.6
C[C@H](N)C[C@H]1O[C@]1(C)O  31.3 ± 0.6

---

C=NC(=O)/C(SC)=C(\C)N  0.0
C=C(N=O)/C(SC)=C(\C)N  54.9 ± 0.7
C=C(N)/C(SC)=C1/CNO1  64.1 ± 0.7
CS/C(=C(/C)N)C12CN1O2  75.1 ± 0.7

---

C=C=C=C(C=C)CC  0.0
C=C=C(C#CC)CC  4.5 ± 0.3
CCC1=CCCC#C1  15.9 ± 0.3
C=C=C1/C(=C/C)C1C  18.6 ± 0.3

---

N#CCC=[N+]=[N-]  0.0
N#C/C=C/N=N  1.9 ± 0.4
N#C/C=C\N=N  3.0 ± 0.4
[N-]=C1CC=[N+]=N1  52.5 ± 2.0
C#[N+][N-]N=C=C  71.3 ± 0.4

---

CC(=O)NC(=O)P  0.0
CC1ON1C(=O)P  66.8 ± 0.5
CC1ON1C(O)=P  77.5 ± 0.5

---

CC1=NCC/C1=P\ON  0.0
C=C1P2ONCNC12C  29.6 ± 0.7
C=NC1(C)C(=C)P1ON  39.6 ± 0.6
C#CP(ON)/C(C)=N\C  42.1 ± 0.7

---

C=C1[C@H](P=O)[C@H](F)CN1N  0.0
CC1=C[C@H](F)[C@H](P=O)N1N  1.0 ± 0.7
C=C1[C@H]2[C@H](F)[C@@H](N1N)P2O  10.4 ± 0.7
CC1=[N+]([NH-])[C@@H]2[C@@H](F)[C@H]1P2O  25.0 ± 0.7